Lowest calculated barriers found (electronic energies, gas phase; reactants and products apart)

Reactant: C=C(N)/C(=C/Br)CCC
Product: CCCC1=C(N)CC1Br
Barrier: 36.2 ± 0.6 kcal/mol
Reaction energy: 1.5 ± 0.6 kcal/mol

Reactant: C=C(N)/C(=C/Br)CCC
Product: C=C.C=C(N)C(=C)CBr
Barrier: 59.0 ± 0.6 kcal/mol
Reaction energy: 26.4 ± 0.6 kcal/mol

Reactant: C=C(N)/C(=C/Br)CCC
Product: CCC/C(=C\Br)C(C)=N
Barrier: 62.5 ± 0.6 kcal/mol
Reaction energy: -2.2 ± 0.6 kcal/mol

Reactant: C=C(N)/C(=C/Br)CCC
Product: CC1(N)CCC/C1=C\Br
Barrier: 90.9 ± 2.1 kcal/mol
Reaction energy: -12.4 ± 0.6 kcal/mol

Reactant: C/C(N)=C(\C)CC(N)=O
Product: CC(=N)[C@]1(C)C[C@]1(N)O
Barrier: 38.0 ± 0.6 kcal/mol
Reaction energy: 29.4 ± 0.6 kcal/mol

Reactant: C/C(N)=C(\C)CC(N)=O
Product: C/C(N)=C(\C)CC(=N)O
Barrier: 47.5 ± 0.6 kcal/mol
Reaction energy: 12.7 ± 0.6 kcal/mol

Reactant: C/C(N)=C(\C)CC(N)=O
Product: C/C(N)=C(C)/C=C(\N)O
Barrier: 66.8 ± 0.6 kcal/mol
Reaction energy: 21.5 ± 0.6 kcal/mol

Reactant: C/C(N)=C(\C)CC(N)=O
Product: C=C(N)O.C=C=C(C)N
Barrier: 78.6 ± 0.6 kcal/mol
Reaction energy: 64.3 ± 0.6 kcal/mol

Reactant: C/C(N)=C(\C)CC(N)=O
Product: CC(C)=C(C)N.N=C=O
Barrier: 86.0 ± 0.6 kcal/mol
Reaction energy: 19.2 ± 0.6 kcal/mol

Reactant: C#CC(N)=C=N
Product: C=C=C(N)C#N
Barrier: 43.1 ± 0.4 kcal/mol
Reaction energy: -29.1 ± 0.4 kcal/mol

Reactant: C#CC(N)=C=N
Product: C#CC(=N)C=N
Barrier: 50.3 ± 0.5 kcal/mol
Reaction energy: -15.0 ± 0.4 kcal/mol

Reactant: C#CC(N)=C=N
Product: N=C1C=C=C1N
Barrier: 51.9 ± 0.5 kcal/mol
Reaction energy: 17.7 ± 0.5 kcal/mol

Reactant: C#CC(N)=C=N
Product: C#CC1(N)C=N1
Barrier: 58.7 ± 0.4 kcal/mol
Reaction energy: 11.7 ± 0.5 kcal/mol

Reactant: C#CC(N)=C=N
Product: C=C1C(=N)C1=N
Barrier: 75.2 ± 2.1 kcal/mol
Reaction energy: 10.3 ± 0.4 kcal/mol

Reactant: C#CC(N)=C=N
Product: N=C1C=CC1=N
Barrier: 85.9 ± 2.0 kcal/mol
Reaction energy: -25.9 ± 0.4 kcal/mol

Reactant: C#CC(N)=C=N
Product: NC1=C=CN=C1
Barrier: 87.4 ± 0.4 kcal/mol
Reaction energy: 16.8 ± 2.0 kcal/mol

Reactant: BO.CO
Product: COBO.[H][H]
Barrier: 23.7 ± 0.3 kcal/mol
Reaction energy: -28.7 ± 0.3 kcal/mol

Reactant: BO.CO
Product: OC[BH2-][OH2+]
Barrier: 52.2 ± 0.3 kcal/mol
Reaction energy: 14.8 ± 0.3 kcal/mol